Calculated relative energies of isomers, eV (gas phase, no zero-point energy; best shapes found; from a machine-learned potential, ±0.02 eV)

C=C1O[Si@@H]2C[C@H]1CN2  0.00
C=N[SiH]1CC=C(C)O1  0.22
C=C=CC[SiH](O)N=C  1.26
C=CC1(C)CN=[SiH]O1  1.90

CC(=O)/C(=C\Br)CN  0.00
CC(=O)C1(CBr)CN1  0.23
CC1(O)NC/C1=C/Br  0.66

C=CC(=C=O)CN(C)C  0.00
CN(C)CC1=CCC1=O  0.04
C=C/C(=C\[O-])C[N+](=C)C  1.14
C/C=C1/C(=O)C1N(C)C  1.24

O=C1OCCN1CO  0.00
C=NCCOC(=O)O  0.53
O=CCN(C=O)CO  0.79
OC12OCCN1CO2  1.55

CC/N=C1/S/C1=C\Cl  0.00
C/C=N/C(S)=C=CCl  0.06
CCN1SC1=C=CCl  1.16

CC[Si](C)(F)Cl  0.00
C[Si](C)(F)CCl  1.34
C[Si](C)(Cl)CF  2.18